Substituent effects on [R]CC(=NO)C(F)F ([1,2] hydrogen shift), calculated (electronic energies, gas phase; closed-shell steps only; lowest routes found; machine-learned potential, ±2 kJ/mol)

R = hydroxy: OC/C(=N/O)C(F)F → [O-]/[NH+]=C(/CO)C(F)F

| R | barrier (kJ/mol) | reaction energy (kJ/mol) |
|---|---|---|
| acetamido | 240 | 25 |
| ethyl | 235 | 41 |
| amino | 255 | 33 |
| hydroxy | 257 | 39 |
| methyl | 237 | 44 |